Isomers by computed energy, kcal/mol (gas phase, no zero-point energy; best shapes found)

Br[C@@H]1[C@@H]2NP1CCO2 < N=C1PCCOC1Br < NC1OCCP=C1Br < N=C/C(Br)=P\CCO < Br[C@@]12N[C@@H]1OCCP2 < C=CP[C@]1(Br)N[C@@H]1O < [NH-]C1=COCC[PH+]1Br < OCCPC1(Br)C=N1
0.0, 1.2 ± 0.6, 3.4 ± 0.6, 18.3 ± 0.6, 18.9 ± 0.6, 30.5 ± 0.6, 39.3 ± 2.1, 40.7 ± 0.6

---

CO[C@@H]1OCC(=O)[C@H]1N < CO/C=C(\N)C(=O)CO < CO[C@@H]1OC=C(O)[C@H]1N < CO/C(=C\N)OCC=O < CO[C-]1OCC(=O)C1[NH3+]
0.0, 3.0 ± 0.6, 11.5 ± 0.6, 24.5 ± 0.6, 70.9 ± 0.6

---

CNCC(=S)Cl < SCC1(Cl)CN1 < SC1(Cl)CNC1
0.0, 7.2 ± 0.4, 9.3 ± 0.4

---

C[C@@]1(Cl)SC(=O)N[Si@H]1O < C[C@@H](Cl)[Si@@H]1ONC(=O)S1 < CC(Cl)([SiH]=O)SC(N)=O < C[C@@]1(Cl)SC(=N)[OH+][Si@@H]1[O-] < CC1(Cl)[SiH2]ONC(=O)S1 < CC1(Cl)[SiH2]ON=C(O)S1 < CC(S)(Cl)[SiH2]ON=C=O < CC1(Cl)[SiH-]O[NH2+]C(=O)S1
0.0, 55.6 ± 0.6, 57.7 ± 0.6, 60.3 ± 0.6, 82.3 ± 0.6, 90.8 ± 0.6, 100.8 ± 0.6, 137.2 ± 0.6

---

C[C@@]1(Cl)N[C@@H]([SiH3])CS1 < C/C(Cl)=N/C([SiH3])CS < C=C([SiH3])NC(C)(S)Cl
0.0, 7.2 ± 0.6, 16.0 ± 0.6

---

C[C@H]1C[C@H](C(=O)F)CO1 < CC1(C(=O)F)CCCO1 < C[C@@]12C[C@@H](CO1)[C@@]2(O)F < CC1=C[C@@H](CO)[C@@]1(O)F < C=C1C[C@@H](CO)[C@@]1(O)F
0.0, 0.5 ± 0.6, 29.9 ± 0.6, 34.5 ± 0.6, 34.6 ± 0.6